Calculated start, saddle point and product (gas phase, electronic energies; ±3 kJ/mol)

C1=C2CSCC(C1)O2 → C1SC[C@]23C[C@H]2[C@H]1O3

16
reactant, positions in Å
C 1.22 0.93 -0.08
C 0.05 1.03 -0.72
C -0.32 0.41 -2.00
S -0.43 -1.39 -1.49
C -0.73 -1.35 0.34
C -0.53 -0.01 1.08
C 0.91 0.46 1.32
O -1.03 0.97 0.18
H 2.18 0.86 -0.57
H 0.46 0.46 -2.75
H -1.28 0.74 -2.39
H -0.09 -2.13 0.75
H -1.76 -1.64 0.48
H -1.14 -0.01 1.98
H 0.95 1.23 2.09
H 1.58 -0.36 1.62

16
transition state, 290 kJ/mol above the reactant
C 1.28 0.86 -0.02
C 0.03 1.14 -0.62
C -0.36 0.43 -1.86
S -0.25 -1.38 -1.43
C -0.85 -1.39 0.30
C -0.50 -0.15 1.12
C 0.99 0.10 1.21
O -0.97 0.97 0.38
H 2.22 0.87 -0.54
H 0.34 0.56 -2.68
H -1.37 0.68 -2.18
H -0.42 -2.29 0.74
H -1.94 -1.49 0.30
H -1.03 -0.17 2.08
H 1.20 1.51 1.01
H 1.66 -0.05 2.04

16
product, 78 kJ/mol relative to the reactant
C 1.16 1.55 0.30
C 0.13 0.81 -0.45
C -0.04 0.10 -1.74
S -0.59 -1.61 -1.30
C -1.01 -1.48 0.49
C -0.56 -0.17 1.13
C 0.86 0.12 0.70
O -1.09 0.88 0.30
H 2.14 1.65 -0.16
H 0.90 0.01 -2.28
H -0.79 0.58 -2.36
H -0.55 -2.34 0.98
H -2.09 -1.55 0.59
H -0.88 -0.10 2.18
H 0.84 2.40 0.89
H 1.61 -0.64 0.56

Bond lengths, start to saddle to product (Å; atoms in order): C7–H15 1.09, 1.44, 2.28; C1–H15 2.21, 1.22, 1.08; C2–C7 2.29, 2.32, 1.53


C/C(O)=C/C(=C=N)C(N)=O → C/C([O-])=C/C(=C=[NH2+])C(N)=O ([1,6] hydrogen shift)

18
reactant, positions in Å
C 0.15 0.28 2.83
C 0.14 0.51 1.36
O 0.00 1.82 1.06
C 0.27 -0.46 0.44
C 0.28 -0.20 -1.02
C 1.18 0.61 -1.56
N 1.91 1.48 -2.00
C -0.68 -0.83 -1.96
N -1.67 -1.55 -1.36
O -0.57 -0.74 -3.17
H 0.99 0.81 3.28
H -0.77 0.68 3.27
H 0.23 -0.78 3.06
H -0.00 1.93 0.10
H 0.38 -1.48 0.78
H 2.81 1.21 -2.37
H -2.41 -1.88 -1.95
H -1.85 -1.41 -0.38

18
transition state, 101 kJ/mol above the reactant
C 0.33 0.39 2.72
C 0.21 0.63 1.24
O 0.21 1.85 0.85
C 0.06 -0.47 0.38
C 0.07 -0.31 -1.04
C 1.00 0.55 -1.53
N 1.43 1.71 -1.25
C -0.72 -1.12 -2.01
N -1.70 -1.87 -1.43
O -0.52 -1.09 -3.20
H 1.35 0.65 3.03
H -0.35 1.05 3.25
H 0.13 -0.64 2.99
H 0.88 2.09 -0.34
H 0.00 -1.46 0.81
H 2.36 2.00 -1.53
H -2.35 -2.32 -2.05
H -1.99 -1.67 -0.49

18
product, 99 kJ/mol relative to the reactant
C 0.35 0.35 2.75
C 0.18 0.66 1.28
O 0.16 1.85 0.93
C 0.01 -0.44 0.38
C 0.06 -0.28 -1.01
C 1.01 0.56 -1.55
N 1.40 1.74 -1.28
C -0.69 -1.14 -1.98
N -1.66 -1.91 -1.42
O -0.45 -1.13 -3.18
H 1.38 0.58 3.03
H -0.30 1.00 3.34
H 0.15 -0.69 2.99
H 0.89 2.23 -0.50
H -0.11 -1.43 0.81
H 2.30 2.07 -1.61
H -2.29 -2.37 -2.05
H -1.99 -1.68 -0.50

Bond lengths, start to saddle to product (Å; atoms in order): O3–H14 0.96, 1.39, 1.65; N7–H14 2.87, 1.13, 1.05


C=CCC[SiH](C)F → C[Si]1(F)CCCC1

18
reactant, positions in Å
C 2.05 -0.24 -0.36
C 1.64 -0.63 0.84
C 0.30 -1.20 1.19
C -0.77 -1.14 0.09
Si -1.59 0.51 -0.14
C -0.63 1.81 -1.04
F -2.92 0.24 -0.98
H 1.41 -0.30 -1.23
H 3.05 0.13 -0.51
H 2.34 -0.55 1.67
H -0.07 -0.70 2.09
H 0.46 -2.24 1.49
H -0.37 -1.52 -0.85
H -1.58 -1.82 0.37
H -2.01 1.01 1.19
H -0.33 1.47 -2.03
H 0.27 2.08 -0.48
H -1.24 2.71 -1.16

18
transition state, 224 kJ/mol above the reactant
C 1.30 -0.22 -0.49
C 1.01 -0.33 0.88
C 0.12 -1.50 1.23
C -0.98 -1.44 0.16
Si -0.71 0.36 -0.46
C -0.24 2.16 -0.87
F -1.95 0.35 -1.52
H 1.25 -1.12 -1.09
H 2.00 0.53 -0.82
H 1.53 0.24 1.63
H -0.28 -1.40 2.23
H 0.70 -2.43 1.17
H -0.84 -2.16 -0.66
H -1.98 -1.62 0.57
H -0.41 0.66 1.07
H 0.00 2.25 -1.93
H 0.60 2.50 -0.27
H -1.10 2.80 -0.67

18
product, -108 kJ/mol relative to the reactant
C 1.36 0.09 -0.47
C 1.37 -0.41 0.98
C 0.24 -1.43 1.14
C -1.06 -0.81 0.58
Si -0.46 0.16 -0.90
C -1.20 1.84 -1.11
F -0.74 -0.65 -2.25
H 1.84 -0.64 -1.12
H 1.90 1.03 -0.60
H 2.33 -0.83 1.26
H 0.13 -1.74 2.18
H 0.49 -2.33 0.57
H -1.82 -1.56 0.35
H -1.49 -0.13 1.32
H 1.18 0.43 1.66
H -0.75 2.36 -1.95
H -1.03 2.45 -0.21
H -2.27 1.78 -1.28

Changing bonds at start, saddle and product (Å; atoms numbered as listed): Si5–H15 1.48, 1.59, 3.05; C1–Si5 3.73, 2.09, 1.87; C2–H15 4.01, 1.74, 1.09